Computed barriers for different R in [R]C=CC=C with hydrogen bromide (addition) (electronic energies, gas phase; relative to separate molecules; lowest routes found; machine-learned potential, ±0.02 eV)

R = 2-oxopropyl: Br.C=C/C=C/CC(C)=O → C=CCC(Br)CC(C)=O

barrier relative to R = H, reaction energy (eV)
R = methylthio, -0.66, -0.61
R = fluoromethyl, -0.05, -0.77
R = methylsulfonyl, +0.43, -0.64
R = hydroxymethyl, -0.41, -0.81
R = cyano, +0.41, -0.45
R = H, 0.00, -0.74
R = methylsulfinyl, +0.14, -0.70
R = 2-oxopropyl, -0.23, -0.75
R = cyanomethyl, +0.08, -0.74
R = methoxymethyl, -0.11, -0.80
R = 4-fluorophenyl, -0.29, -0.57
(R = H: 1.71 eV)